Easiest calculated reactions found for N=CBr, by partner (electronic energies, gas phase; relative to separate molecules; products apart, ions in contact)

| partner | products | barrier (kJ/mol) | reaction energy (kJ/mol) |
|---|---|---|---|
| N,N-dimethylvinylamine | C#N.CC(Br)N(C)C | 59 ± 2 | -78 ± 2 |
| hydrazine | Br.N=CNN | 62 ± 1 | -53 ± 2 |
| formonitrile oxide | BrC1NC=NO1 | 63 ± 2 | -188 ± 2 |
| methylamine | Br.CNC=N | 64 ± 1 | -46 ± 2 |
| hydroxylamine | Br.N=CNO | 71 ± 1 | -34 ± 2 |
| vinyl alcohol | NC(Br)CC=O | 86 ± 2 | -131 ± 2 |
| pyrrole | C#N.C1=CC[NH+]=C1.[Br-] | 93 ± 3 | +1 ± 3 |
| methanol | Br.COC=N | 107 ± 2 | -37 ± 2 |
| 2-methoxybutadiene | COC1=CCNC(Br)C1 | 108 ± 3 | -155 ± 3 |
| phenol | N[C@@H](Br)[C@H]1C=CC=CC1=O | 110 ± 3 | -23 ± 3 |
| hydrogen fluoride | Br.N=CF | 145 ± 1 | +6 ± 1 |
| phosphine | NC(P)Br | 188 ± 8 | -82 ± 1 |